Computed reactions, easiest found (gas phase, electronic energies; reactants and products apart; closed-shell steps only; machine-learned potential)

# CO[C@]1(PC)C[C@H]1C
  C/P=C1/CC1C.CO   barrier 59.2 ± 0.6 kcal/mol, ΔE 22.5 ± 0.6 kcal/mol
  C/P=C1\CC1C.CO   barrier 59.5 ± 0.6 kcal/mol, ΔE 22.4 ± 0.6 kcal/mol
  CO/C(=P/C)C(C)C   barrier 64.8 ± 2.1 kcal/mol, ΔE -13.0 ± 0.6 kcal/mol
  CO.CPC1=CC1C   barrier 79.2 ± 0.6 kcal/mol, ΔE 37.8 ± 0.6 kcal/mol
  C=CC(C)(OC)PC   barrier 83.0 ± 2.1 kcal/mol, ΔE -3.5 ± 0.6 kcal/mol
# C=C(Cl)C(CN)(OC)OC
  C=O.CO/C(CN)=C(/C)Cl   barrier 51.3 ± 0.7 kcal/mol, ΔE 14.1 ± 0.7 kcal/mol
# CC(=O)C(O)C(=O)CS
  C[C@]1(O)O/C(=C/S)[C@@H]1O   barrier 56.2 ± 0.6 kcal/mol, ΔE 24.4 ± 0.6 kcal/mol
  CC(=O)[C@H]1O[C@]1(O)CS   barrier 56.7 ± 0.6 kcal/mol, ΔE 17.4 ± 0.6 kcal/mol
  C=C1O[C@](O)(CS)[C@@H]1O   barrier 63.0 ± 0.6 kcal/mol, ΔE 26.0 ± 0.6 kcal/mol
  C/C(O)=C(\O)C(=O)CS   barrier 66.8 ± 0.7 kcal/mol, ΔE 0.5 ± 0.6 kcal/mol
  CC(=O)/C(O)=C(\O)CS   barrier 70.1 ± 0.6 kcal/mol, ΔE 1.3 ± 0.6 kcal/mol
  C=C(O)C(O)C(=O)CS   barrier 71.5 ± 0.7 kcal/mol, ΔE 13.4 ± 0.6 kcal/mol
  C.O=CC(=O)CS.[C-]#[O+]   barrier 78.4 ± 0.7 kcal/mol, ΔE 24.6 ± 0.6 kcal/mol
  CC(=O)C=O.O=CCS   barrier 106.0 ± 0.6 kcal/mol, ΔE 26.4 ± 0.6 kcal/mol
  CC=O.O=CC(=O)CS   barrier 106.9 ± 0.6 kcal/mol, ΔE 27.1 ± 0.6 kcal/mol
  C=S.CC(=O)C(O)C=O   barrier 116.2 ± 0.7 kcal/mol, ΔE 33.8 ± 0.6 kcal/mol
# CPC1CCN(C)C1
  CPC1[CH-]C[NH+](C)C1   barrier 74.5 ± 0.6 kcal/mol, ΔE 67.0 ± 0.6 kcal/mol
  CCN(C)C/C=P/C   barrier 85.0 ± 0.6 kcal/mol, ΔE 16.8 ± 0.6 kcal/mol
  CNCC/C=C/PC   barrier 93.6 ± 0.6 kcal/mol, ΔE 12.6 ± 0.6 kcal/mol
# CC1=CC(=O)C1C
  C/C=C(\C)C=C=O   barrier 28.8 ± 0.3 kcal/mol, ΔE 0.8 ± 0.3 kcal/mol
  C#CC.CC=C=O   barrier 63.9 ± 0.3 kcal/mol, ΔE 40.9 ± 0.3 kcal/mol
  C[C@H]1[C@@H]2C(=O)[C@]12C   barrier 86.6 ± 2.0 kcal/mol, ΔE 23.5 ± 0.3 kcal/mol
  C=C1C=C(O)C1C   barrier 89.2 ± 0.4 kcal/mol, ΔE 15.2 ± 0.3 kcal/mol
  CC1=CC(O)=C1C   barrier 93.7 ± 0.3 kcal/mol, ΔE 48.3 ± 0.3 kcal/mol
# C=NC1CC=N1.N=C=C1CC1Cl
  C=N[C@H]1C[C@@H]([C@@]2(C#N)C[C@H]2Cl)N1   barrier 5.6 ± 0.8 kcal/mol, ΔE -57.1 ± 0.8 kcal/mol
# CO/C=C1\NOCOC1C
  COCC(=N)C(C)OC=O   barrier 30.1 ± 0.7 kcal/mol, ΔE -51.0 ± 0.7 kcal/mol
# C#CCC(O)C(=O)CCC(C)=O
  C#CC[C@H](O)C1=CC[C@@](C)(O)O1   barrier 47.5 ± 0.5 kcal/mol, ΔE 10.0 ± 0.5 kcal/mol
  C=C=C.CC(=O)CCC(=O)C=O   barrier 50.6 ± 0.5 kcal/mol, ΔE 21.1 ± 0.5 kcal/mol
  C#CC[C@H]1O[C@]1(O)CCC(C)=O   barrier 54.2 ± 0.5 kcal/mol, ΔE 18.0 ± 0.5 kcal/mol
  C=C1CC(C(=O)CCC(C)=O)O1   barrier 78.0 ± 0.6 kcal/mol, ΔE -5.2 ± 0.5 kcal/mol
  C#CCC(O)C(=O)C/C=C(/C)O   barrier 78.1 ± 0.5 kcal/mol, ΔE 13.3 ± 0.5 kcal/mol